[R]NC(N)=S ([1,3] hydrogen shift): calculated barriers against R (gas phase, electronic energies; closed-shell steps only; lowest routes found; ±0.5 kcal/mol)

R = bromo: NC(=S)NBr → N=C([S-])[NH2+]Br

| R | barrier relative to R = H (kcal/mol) | reaction energy (kcal/mol) |
|---|---|---|
| methylthio | 4.9 | 36.2 |
| methylsulfonyl | 7.5 | 41.3 |
| hydroxy | -2.2 | 21.1 |
| 4-pyridyl | 1.1 | 32.4 |
| 4-chlorophenyl | 0.5 | 30.8 |
| dimethylamino | 3.4 | 31.7 |
| 4-aminophenyl | 0.6 | 29.7 |
| dimethylphosphino | 3.3 | 34.0 |
| tert-butyl | -5.2 | 23.2 |
| methoxymethyl | 0.3 | 28.4 |
| 2-furyl | 2.9 | 35.6 |
| trimethylsilyl | 1.1 | 29.1 |
| ethyl | -2.6 | 25.6 |
| isopropenyl | -0.3 | 30.6 |
| chloro | 1.2 | 35.9 |
| 4-methylphenyl | 0.5 | 30.2 |
| trifluoromethoxy | 5.6 | 41.2 |
| 2-hydroxyethyl | -1.9 | 22.2 |
| cyclobutyl | -2.6 | 25.6 |
| 4-(trifluoromethyl)phenyl | 0.6 | 31.5 |
| isopropyl | -1.2 | 27.3 |
| cyclopropyl | -0.3 | 29.4 |
| H | 0.0 | 29.3 |
| cyanomethyl | -0.8 | 29.9 |
| methyl | -2.7 | 26.0 |
| 4-fluorophenyl | 0.4 | 30.5 |
| fluoromethyl | 3.0 | 31.7 |
| 4-cyanophenyl | 0.7 | 31.8 |
| phenyl | 0.6 | 30.6 |
| silyl | 4.7 | 33.4 |
| amino | -1.2 | 27.4 |
| mercapto | 2.3 | 32.6 |
| chloromethyl | -1.6 | 27.9 |
| carboxymethyl | -0.8 | 28.5 |
| 4-methoxyphenyl | 0.6 | 30.0 |
| methylsulfinyl | 4.9 | 34.6 |
| vinyl | 2.1 | 32.9 |
| aminomethyl | -0.1 | 27.2 |
| dihydroxyboryl | 7.5 | 35.1 |
| methoxy | 0.7 | 31.9 |
| benzyl | -1.7 | 25.9 |
| fluoro | 3.1 | 34.1 |
| allyl | -2.0 | 26.6 |
| 2-thienyl | 2.9 | 34.0 |
| 2-oxopropyl | -0.7 | 27.9 |
| bromo | 1.2 | 31.4 |
(R = H: 49.3 kcal/mol)